Computed reactant, transition state and product (gas phase, no zero-point energy; ±0.7 kcal/mol)

CN/C(O)=C(\F)O[SiH3] → C[NH+]=C=C([O-])F.O[SiH3]

16
reactant, positions in Å
C 1.9 1.3 1.1
N 0.6 0.8 1.5
C -0.2 0.2 0.5
O -0.4 0.8 -0.7
C -0.7 -1.0 0.6
F -0.4 -1.8 1.7
O -1.4 -1.7 -0.2
Si -1.3 -1.5 -1.9
H 2.5 0.4 0.7
H 1.9 2.0 0.3
H 2.4 1.7 1.9
H 0.1 1.6 2.0
H -1.0 1.6 -0.6
H 0.0 -1.4 -2.3
H -2.2 -0.5 -2.4
H -1.9 -2.8 -2.4

16
transition state, 31.9 kcal/mol above the reactant
C 1.8 1.5 0.8
N 0.6 0.8 1.3
C 0.0 -0.2 0.6
O -0.9 0.3 -0.7
C -0.5 -1.4 0.9
F -0.0 -2.0 2.0
O -1.4 -2.0 0.2
Si -1.0 -1.0 -1.9
H 2.4 0.8 0.4
H 1.5 2.2 -0.0
H 2.2 2.0 1.6
H 0.0 1.3 1.9
H -1.8 0.5 -0.3
H 0.1 -1.9 -1.7
H -0.7 -0.1 -3.1
H -2.4 -1.4 -2.0

16
product, +5.1 kcal/mol relative to the reactant
C 2.3 0.5 0.3
N 1.0 0.1 0.9
C 0.9 -0.9 1.6
O -1.6 0.3 -0.5
C -0.5 -1.2 2.0
F -0.7 -0.9 3.3
O -1.4 -1.7 1.4
Si -1.6 0.3 -2.2
H 3.0 -0.2 0.6
H 2.2 0.6 -0.8
H 2.6 1.5 0.7
H 0.2 0.7 0.5
H -1.7 -0.5 -0.1
H -0.4 -0.3 -2.7
H -1.6 1.8 -2.6
H -2.8 -0.3 -2.7

Bond lengths, start to saddle to product (Å; atoms in order): C3–O4 1.40, 1.66, 3.48; O7–Si8 1.66, 2.34, 4.12; O4–Si8 2.83, 1.76, 1.65


CCOC(N)N(O)C(=N)CCl → CCOC(N)[NH+]([O-])C(=N)CCl ([1,2] hydrogen shift)

23
reactant, positions in Å
C -2.4 1.0 1.6
C -2.0 0.0 0.6
O -1.0 0.7 -0.2
C -0.4 -0.0 -1.3
N -1.3 -1.0 -1.8
N 0.9 -0.6 -0.8
O 0.7 -1.5 0.2
C 1.9 0.3 -0.5
N 2.0 1.4 -1.2
C 2.7 -0.1 0.7
Cl 4.1 1.1 0.9
H -1.5 1.3 2.3
H -2.8 1.9 1.2
H -3.2 0.6 2.3
H -2.8 -0.3 -0.0
H -1.6 -0.9 1.1
H -0.1 0.7 -2.0
H -1.4 -1.8 -1.2
H -0.9 -1.4 -2.7
H 0.9 -2.4 -0.2
H 2.8 1.9 -0.9
H 3.2 -1.1 0.5
H 2.1 -0.1 1.6

23
transition state, 47.7 kcal/mol above the reactant
C -2.7 1.3 1.3
C -1.8 0.2 0.8
O -0.9 0.8 -0.2
C -0.4 0.0 -1.2
N -1.3 -0.9 -1.7
N 0.8 -0.7 -0.7
O 0.5 -1.7 0.4
C 2.0 0.1 -0.3
N 2.1 1.2 -0.9
C 2.8 -0.5 0.7
Cl 4.3 0.4 0.9
H -2.1 2.1 1.7
H -3.3 1.7 0.5
H -3.4 0.9 2.1
H -2.4 -0.6 0.3
H -1.2 -0.2 1.6
H -0.1 0.7 -2.0
H -1.3 -1.8 -1.1
H -1.1 -1.2 -2.7
H 0.9 -1.8 -0.8
H 3.0 1.7 -0.6
H 3.1 -1.5 0.4
H 2.3 -0.6 1.7

23
product, +14.4 kcal/mol relative to the reactant
C -1.8 1.1 1.8
C -1.6 0.0 0.8
O -0.9 0.6 -0.3
C -0.6 -0.2 -1.3
N -1.5 -1.2 -1.6
N 0.8 -0.9 -1.0
O 0.7 -1.9 -0.1
C 1.8 0.1 -0.6
N 2.3 0.8 -1.5
C 2.0 0.1 0.9
Cl 3.2 1.4 1.3
H -0.9 1.5 2.2
H -2.4 2.0 1.4
H -2.4 0.8 2.7
H -2.6 -0.3 0.4
H -1.1 -0.8 1.2
H -0.4 0.5 -2.2
H -1.3 -2.0 -1.0
H -1.5 -1.5 -2.6
H 1.2 -1.2 -1.9
H 3.0 1.5 -1.1
H 2.4 -0.8 1.2
H 1.1 0.3 1.4

Bond lengths, start to saddle to product (Å; atoms in order): O7–H20 0.96, 1.28, 1.98; N6–H20 1.89, 1.13, 1.03